Loss of bromomethane: 6 computed examples (gas phase, no zero-point energy; products apart; closed-shell steps only; from a machine-learned potential)

(barrier, reaction energy; kcal/mol)
C=C(N(C)OC)C(N)(O)CBr → C=C(C(N)=O)N(C)OC.CBr: 64.4 ± 0.8, -4.1 ± 0.8
N=CCBr → C#N.CBr: 89.0 ± 0.4, 8.0 ± 0.3
N=C(CBr)c1ccco1 → CBr.N#Cc1ccco1: 89.1 ± 2.1, 11.7 ± 0.6
CC(=N)Br → CBr.[C-]#[NH+]: 96.3 ± 0.4, 31.8 ± 0.3
N=C(CBr)c1ccc(F)cc1 → CBr.N#Cc1ccc(F)cc1: 99.8 ± 0.8, 7.2 ± 0.8
N#CCC(=N)CBr → CBr.N#CCC#N: 102.7 ± 0.5, 12.4 ± 0.5